Computed reactant, transition state and product (gas phase, no zero-point energy; ±0.5 kcal/mol)

CP(O)C1(C)CO1 → C=C(CO)P(C)O

Reactant (Å):
C -0.5 0.9 1.7
P 0.9 0.8 0.6
O 0.6 2.2 -0.3
C 0.3 -0.5 -0.5
C 0.3 -1.9 0.0
C -0.6 -0.1 -1.6
O 0.7 -0.3 -1.9
H -0.3 1.7 2.5
H -1.4 1.1 1.2
H -0.6 -0.0 2.3
H 1.4 2.5 -0.7
H -0.6 -2.4 -0.1
H 0.6 -1.9 1.1
H 1.1 -2.4 -0.5
H -1.3 -0.9 -2.0
H -1.0 0.9 -1.7

Transition state (Å), 55.7 kcal/mol above it:
C -0.6 1.1 1.9
P 0.8 0.8 0.8
O 0.6 2.1 -0.2
C -0.0 -0.5 -0.2
C 0.3 -1.9 0.0
C -0.5 -0.2 -1.5
O 0.9 -0.3 -1.9
H -0.4 2.0 2.5
H -1.5 1.4 1.3
H -0.8 0.3 2.5
H 1.2 2.0 -0.9
H -0.4 -2.7 -0.3
H 1.0 -2.2 0.8
H 1.0 -1.5 -1.1
H -1.1 -1.0 -2.0
H -0.9 0.8 -1.7

Product (Å), at -9.8 kcal/mol:
C -0.5 1.1 2.0
P 0.9 0.7 0.8
O 0.7 1.9 -0.2
C 0.0 -0.7 -0.1
C -0.2 -1.9 0.4
C -0.3 -0.4 -1.5
O 0.9 -0.0 -2.3
H -0.2 2.0 2.5
H -1.4 1.4 1.4
H -0.7 0.3 2.6
H 1.2 1.8 -1.0
H -0.7 -2.7 -0.1
H 0.1 -2.1 1.5
H 1.5 -0.8 -2.2
H -0.8 -1.2 -2.0
H -0.9 0.5 -1.6

Changing bonds at start, saddle and product (Å; atoms numbered as listed): C4–O7 1.44, 1.98, 2.41; C5–H14 1.09, 1.34, 3.33; O7–H14 2.55, 1.44, 0.96


CC(=O)CC(C)(O)Br → Br.CC(=O)CC(C)=O (loss of hydrogen bromide)

Reactant (Å):
C -2.0 -1.6 -0.3
C -0.5 -1.3 -0.2
O 0.3 -1.9 -0.8
C -0.1 -0.2 0.8
C 0.5 1.0 0.2
C 1.8 0.8 -0.5
O 0.6 1.9 1.2
Br -0.8 1.7 -1.2
H -2.3 -2.0 0.7
H -2.1 -2.4 -1.0
H -2.5 -0.7 -0.5
H 0.6 -0.6 1.5
H -1.0 0.1 1.4
H 1.7 0.0 -1.3
H 2.2 1.7 -0.9
H 2.5 0.4 0.2
H 1.1 2.7 0.9

Transition state (Å), 27.1 kcal/mol above it:
C -2.0 -1.2 -0.3
C -0.5 -1.3 -0.2
O 0.2 -2.0 -0.9
C 0.1 -0.5 1.0
C 0.7 0.7 0.5
C 1.9 0.7 -0.3
O 0.1 1.8 1.0
Br -0.6 1.9 -1.8
H -2.5 -1.6 0.6
H -2.3 -1.8 -1.1
H -2.2 -0.2 -0.4
H 1.0 -1.2 1.4
H -0.6 -0.3 1.8
H 1.9 -0.1 -1.0
H 2.0 1.7 -0.8
H 2.7 0.5 0.4
H 0.2 2.5 0.2

Product (Å), at 3.7 kcal/mol:
C -1.9 -1.6 0.4
C -0.4 -1.6 0.3
O 0.2 -2.4 -0.4
C 0.3 -0.5 1.1
C 0.5 0.7 0.2
C 1.7 0.7 -0.6
O -0.4 1.5 0.1
Br 0.1 4.0 -2.0
H -2.2 -1.9 1.4
H -2.3 -2.3 -0.3
H -2.3 -0.6 0.2
H 1.3 -0.9 1.4
H -0.3 -0.2 2.0
H 1.8 -0.3 -1.1
H 1.7 1.4 -1.4
H 2.6 0.8 0.0
H -0.2 3.0 -1.1

Bond lengths, start to saddle to product (Å; atoms in order): C5–Br8 2.02, 2.89, 4.04; O7–H17 0.96, 1.00, 1.88; Br8–H17 2.95, 2.24, 1.44